Isomers by computed energy, kJ/mol (electronic energies, gas phase; best shapes found; ±3 kJ/mol)

CC[C@]1(C)CO[C@](C)(Cl)C1  0
CC[C@]1(C)CO[C@@](C)(Cl)C1  0
C[C@H]1C[C@H](Cl)C[C@@]1(C)CO  8
C=C(Cl)CC(C)(CC)CO  78

F[C+]1C=CC2(C=C1)[C@H]1CCCC[C@H]12  0
Fc1ccc(C2C[CH+]CCC2)cc1  55
CCCC1C[C+]1c1ccc(F)cc1  104